Ring opening, calculated reaction energy (gas phase, electronic energies; machine-learned potential)

reaction energy in kcal/mol
C[C@H](F)[C@@H]1N(C)[C@@]1(C)P → C[C-](P)/[N+](C)=C/C(C)F: 17 ± 1
NN1CC1(N)CCl → N[N-]CC(=[NH2+])CCl: 30 ± 2
CN1CC(Cl)=C1N=S → C=C(Cl)/C(N=S)=N/C: -10 ± 2
[O-]C1=C=C[NH+]=C1S → C#CC(=O)C(=N)S: -29 ± 1
C=C1CC=C1NC → C=C=C(C=C)NC: 8 ± 1
C[C@H](F)[C@@H]1N(C)[C@@]1(C)P → C[C-](P)/[N+](C)=C\C(C)F: 21 ± 1
CCC1=C=NNC1C → C/C=[NH+]\[N-]C#CCC: -9 ± 1
CN(O)C1=C(F)C1(C)N → C/C(N)=C(\F)[C]N(C)O: -26 ± 1
CN1C(Br)=CC1O → C/N=C(Br)/C=C\O: -31 ± 1
CN(C)C(F)C1=CC=CCO1 → C=C/C=C\C(=O)C(F)N(C)C: 2 ± 1
C=C(C)N1NC1(C)CO → C=C(C)[N-]/[NH+]=C(\C)CO: 5 ± 1
OC[C@H](F)CB[C@@]12CN[C@@H]1C2 → C=[NH+][C@@H]1C/C1=[BH-]/C[C@@H](F)CO: 36 ± 1
CC1=CC=COC1 → C=C(C)/C=C\C=O: 4 ± 1